Loss of water, calculated barrier and reaction energy (electronic energies, gas phase; products apart; closed-shell steps only)

barrier, reaction energy in kJ/mol
N[C@H](O)/C=C(\Br)[C@@H](S)Cl → N=C/C=C(\Br)C(S)Cl.O: 226 ± 3, 48 ± 3
CO/C(C)=N/C(C)O → C=C/N=C(\C)OC.O: 274 ± 2, 64 ± 2
CC(C)=C(N)N(O)[SiH3] → C=C(C)/C(N)=N/[SiH3].O: 155 ± 9, -150 ± 2
C[C@](F)(CO)C[C@@H](O)Cl → CC(F)(/C=C/Cl)CO.O: 326 ± 3, 76 ± 3
C=NCCC1=CC1(O)CO → C=NC/C=C1C=C\1CO.O: 294 ± 3, 118 ± 3
C/C(=C1\CN=C1F)C(C)(O)Br → C=C(Br)/C(C)=C1/CN=C1F.O: 319 ± 3, 73 ± 3
N[C@H](O)[C@]1(Br)CC[C@H]1CF → N=C[C@]1(Br)CC[C@H]1CF.O: 247 ± 3, 65 ± 3
CC(S)N(CCO)CSSO → C=CN(CSSO)C(C)S.O: 315 ± 3, 39 ± 3
CCOCCO → C=COCC.O: 323 ± 1, 37 ± 1
C=C(C=C=N)C(O)S → C=C(C=S)C=C=N.O: 178 ± 2, 40 ± 2